Addition, calculated barrier and reaction energy (electronic energies, gas phase; relative to separate molecules; closed-shell steps only; machine-learned potential)

(barrier, reaction energy; kJ/mol)
CC(O)=C=NN.N#CCSCl | CC(=O)/C(=N\N)C(=N)CSCl | 43 ± 3 | -195 ± 3
N/N=C/C(=O)S.S=CC1=NS1 | N/N=C/C(=O)SS/C=C1\NS1 | 61 ± 3 | -108 ± 3
BC1=CNCN1.NOC/C=C/S | [BH2-]=C1NCNC1[NH2+]OC/C=C/S | 110 ± 4 | 77 ± 4
C=C(S)CCC.N#CN1C=NO1 | CCCC(=S)C/N=C/N1C=NO1 | 120 ± 4 | -85 ± 4
N/N=C/Cl.S=CC1=CC1 | Cl/C=N/NSC=C1CC1 | 127 ± 3 | -114 ± 3
CC1(PO)C=N1.CN/C(O)=C/O | CN[C@@](O)(C=O)N1C[C@@]1(C)PO | 138 ± 4 | -151 ± 4
NC1=NCSC1.ON1[C@@H]2C[C@@H]21 | N[C@@]1(ON2[C@@H]3C[C@@H]32)CSCN1 | 141 ± 3 | -33 ± 3
C=CCP(C)Br.CC/N=C/ON | C/C=N/C(CCCP(C)Br)ON | 145 ± 4 | -94 ± 4
CC(C)=CN=S.CC(O)SCO | CC(C)=CN(S)C(C)(O)SCO | 161 ± 9 | -97 ± 9
C#CC(C)C=N.O=C[SiH]1CN1 | CC(=C=COC[SiH]1CN1)C=N | 161 ± 3 | -69 ± 3
CC1=NOSC1.NOC1=CNC1 | CC1(N2C=C(ON)C2)CSON1 | 164 ± 4 | -42 ± 4
CC(S)/C=C/F.COC=N | CO[C@@H](N)[C@@H](F)/C=C(/C)S | 172 ± 3 | -61 ± 3
CO/C(Br)=C/N.N#COC1CO1 | CO[C@@](Br)(C=N)/N=C/O[C@@H]1CO1 | 177 ± 4 | -121 ± 4
C1=C2NOC2=CC1.C=CN=C=CC | C=CN=C=C(C)C1CCC2=C1NO2 | 177 ± 4 | -101 ± 4
CC1=NC1(O)S.CCO/C=C/F | CCO[C@@H](CF)S[C@@]1(O)N=C1C | 179 ± 4 | -113 ± 4
CC1CSC=N1.NC#CNCS | C[C@@H]1CSC([C@@H]([C]N)NCS)=N1 | 186 ± 4 | -65 ± 4
CC(S)/C=C/F.COC=N | COCNC(F)/C=C(/C)S | 192 ± 3 | -53 ± 3
COC1CON1.O=C1NCC1=S | CO[C@@H]1NO[C@H]1SC1=C(O)NC1 | 241 ± 9 | -22 ± 4
C1=CNOC1.O[C@@H]1CO[C@H]1S | S[C@@H]1OC[C@H]1O[C@@H]1CNOC1 | 241 ± 3 | -67 ± 3
CS/C=C(\C)N.N=CCCBr | CS[C@@H](/N=C\CCBr)[C@@H](C)N | 246 ± 3 | -51 ± 3
CC(N)OCN.F/C=C/C1CN1 | C[C@@H](N[C@@H](CF)[C@H]1CN1)OCN | 259 ± 4 | -66 ± 4
CS/C=C(\C)N.N=CCCBr | CSC[C@@](C)(N)[C@@H](Br)CC=N | 282 ± 3 | -77 ± 3
C#CCOCP.O=C(F)/C=C\F | O/C(F)=C/C(F)C#CCOCP | 320 ± 4 | -14 ± 4
NCC1(N)CC1.O=C1CCSN1 | NC[C@@]1(N)C[C@@H]1[C@]1(O)CCSN1 | 321 ± 4 | -24 ± 4
C=C(S)C1CN1.CC1(O)SCS1 | C[C@]1(O)S[C@H](C[C@@H](S)[C@H]2CN2)S1 | 364 ± 4 | -66 ± 4